Calculated reactions, lowest barriers found (gas phase, electronic energies; relative to separate molecules; closed-shell steps only; from a machine-learned potential)

**S=C1O[C@@H]2CC(Cl)=C(Cl)[C@H]1C2**

| product | reaction energy (eV) | barrier (eV) |
|---|---|---|
| OC(=S)C1CC=CC(Cl)=C1Cl | +0.25 ± 0.03 | 2.94 ± 0.03 |
| SC1=C2CC(CC(Cl)=C2Cl)O1 | +2.00 ± 0.03 | 3.06 ± 0.03 |
| S[C@]12O[C@@H]3C=C(Cl)[C@@]1(Cl)[C@H]2C3 | +1.16 ± 0.03 | 3.10 ± 0.03 |
| S=COC1C=C(Cl)C(Cl)=CC1 | +0.84 ± 0.03 | 3.15 ± 0.09 |
| C=COC(=S)/C=C(/Cl)C(=C)Cl | +1.83 ± 0.03 | 3.48 ± 0.03 |
| C=C(Cl)[C@H](Cl)[C@H]1C=COC1=S | +0.91 ± 0.03 | 4.27 ± 0.03 |

**C1=C2[N-][NH+]12.NCC=O**

| product | reaction energy (eV) | barrier (eV) |
|---|---|---|
| NCC(O)C1=CN=N1 | -3.04 ± 0.03 | 0.09 ± 0.02 |

**C=C1NOC1=N.N=C=C1CC1**

| product | reaction energy (eV) | barrier (eV) |
|---|---|---|
| N#CC1(CC2NOC2=N)CC1 | -2.81 ± 0.03 | 0.73 ± 0.03 |
| C=C1NOC1(N)C(=N)C1=CC1 | -0.52 ± 0.03 | 1.93 ± 0.03 |